Isomers by computed energy, kJ/mol (gas phase, no zero-point energy; best shapes found; ±3 kJ/mol)

OCCC1=CCCC1CCl  0
ClC[C@H]1CC[C@H]2OCC[C@H]12  12
ClC[C@H]1CC[C@@H]2OCC[C@@H]12  19

FC(F)(F)OC1OO1  0
OO[C]OC(F)(F)F  131
[O-]/[O+]=C/OC(F)(F)F  138

CN[C@H](C)[C@H](C)C=O  0
CN/C(C)=C(\C)CO  31
C=C(CO)C(C)NC  51
CN[C@H](C)[C@@]1(C)CO1  74

C[C@H]1C[C@@H](N)[C@]1(C)Br  0
C=C(Br)C(N)CCC  11
CCC[C@H]1N[C@@]1(C)Br  44

COC(=O)OC(=O)C(N)C=O  0
COC(=O)OC(=O)C(=N)CO  9
COC(=O)OC(=O)C1(N)CO1  66

O=COB(O)C1=CCCC1  0
O=CC1CCC=C1B(O)O  17
O/C=C1/CCC=C1B(O)O  27
C=C/C(B(O)O)=C(\C)C=O  76
OB(O)[C@]12C=CC[C@H]1[C@H]2O  88